Hydrogen transfer between molecules: 6 computed examples (gas phase, electronic energies; relative to the pair in contact; products in contact)

(barrier, reaction energy; kcal/mol)
- CC(=O)CN.C[O-] → C=C([O-])CN.CO: 5.7 ± 0.5, -1.0 ± 0.5
- C=CC=O.[OH-] → O.[CH-]=CC=O: 5.5 ± 0.2, 2.5 ± 0.2
- C[S-].O=C/C=C/C1CO1 → CS.[O-]/C=C/C=C1/CO1: 19.7 ± 0.6, 14.3 ± 0.7
- C=[NH2+].CS(=O)CN → C=N.CS(=O)C[NH3+]: 0.8 ± 0.5, -1.0 ± 0.5
- C/C=C/C=O.C[O-] → C/C=C/[C-]=O.CO: 12.2 ± 0.3, 10.9 ± 0.3
- NC/C=C/C=O.[C-]#N → C#N.NCC=C=C[O-]: 26.9 ± 0.6, 25.7 ± 0.6